Isomers by computed energy, kcal/mol (gas phase, no zero-point energy; best shapes found; machine-learned potential, ±0.7 kcal/mol)

C[C@@H]1OC(CO)=N[C@]1(C)Cl  0.0
CC(=O)C(C)(Cl)/N=C/CO  13.3
C=C(O)C(C)(Cl)/N=C/CO  25.0
CC(=O)[C@@](C)(Cl)N[C@@H]1CO1  28.9

C[C@@]1([C@@H](N)C=C=CC=N)CO1  0.0
C/N=C/C#C[C@H](N)[C@]1(C)CO1  8.5
C[C@@]1([C@@H](N)C#C[C@H]2CN2)CO1  19.8